Calculated reaction energies (electronic energies, gas phase; relative to separate molecules; machine-learned potential, ±2 kJ/mol)

Start: C=C/C=C/OC.C=C=CCC=C
→ C=CC/C=C1\CCC=CC1OC: ΔE -214 kJ/mol  ([4+2] cycloaddition)
→ C=CC[C@@H]1CC=C[C@@H](OC)C1=C: ΔE -217 kJ/mol  ([4+2] cycloaddition)